Easiest reactions found, calculated (gas phase, electronic energies; products apart; closed-shell steps only; from a machine-learned potential, ±0.8 kcal/mol)

C=C/C(=N/C(C)C)C(C)(N)N
1. C=C/C(=N/C(C)C)C(C)=N.N; energy change 7.9 kcal/mol, barrier 55.3 kcal/mol  (loss of ammonia)
2. C.C=C/C(=N/C(C)C)C(=N)N; energy change 1.6 kcal/mol, barrier 85.5 kcal/mol  (loss of methane)